Calculated barriers (gas phase, electronic energies; relative to separate molecules; from a machine-learned potential)

C=C(O)N1N=CCC(OC)S1
* C=C/N=N/C(=C)O.COC=S, activation energy 1.61 ± 0.03 eV
* COC(=S)C/C=N\N=C(/C)O, activation energy 1.98 ± 0.03 eV
* C=C=O.COC1CC=NNS1, activation energy 2.12 ± 0.03 eV
* COC1CC=NN(C(C)=O)S1, activation energy 2.23 ± 0.03 eV


BO.CC#CCS
* C/C=C(/BO)CS, activation energy 0.57 ± 0.02 eV
* C/C(BO)=C\CS, activation energy 0.59 ± 0.02 eV


C/C=C(Cl)\C(N)=C/OC
* C=C/C(Cl)=C(/N)COC, activation energy 1.52 ± 0.03 eV
* CO[C@H]1C(N)=C(Cl)[C@@H]1C, activation energy 1.86 ± 0.03 eV
* CC(C)/C(Cl)=C(/N)C=O, activation energy 2.22 ± 0.09 eV


C=P.SCC1CCC1
* CPSCC1CCC1, activation energy 1.30 ± 0.02 eV
* PCSCC1CCC1, activation energy 1.99 ± 0.02 eV
* SCPCC1CCC1, activation energy 2.54 ± 0.09 eV
* CPC(S)C1CCC1, activation energy 2.91 ± 0.02 eV


C=C(N)/C=C\N
* C/C(N)=C\C=N, activation energy 1.06 ± 0.02 eV
* C=C=CC=N.N, activation energy 2.18 ± 0.02 eV
* CC(=N)/C=C\N, activation energy 2.64 ± 0.02 eV
* N=C[C@H]1C[C@@H]1N, activation energy 3.23 ± 0.02 eV
* N=C1CC1CN, activation energy 3.54 ± 0.09 eV


CN=[N+]=[N-].SCCc1ccccc1
* CN1N=N[C@H]2C(CCS)=CC=C[C@H]21, activation energy 1.44 ± 0.04 eV
* CN1N=N[C@H]2C=CC(CCS)=C[C@H]21, activation energy 1.47 ± 0.04 eV
* CN1N=N[C@H]2C=CC=C[C@]21CCS, activation energy 1.50 ± 0.04 eV